Hydrogen shift, calculated barrier and reaction energy (gas phase, no zero-point energy; closed-shell steps only; from a machine-learned potential)

(barrier, reaction energy; kJ/mol)
CC1=NCNNC1=O → CC1=C([O-])[NH2+]NC=N1: 270 ± 2, 166 ± 2
CC1=NCNNC1=O → CC1=C([O-])[NH+]=NCN1: 255 ± 2, 122 ± 3
C/N=C1/[C@H](C)CN[C@H]1F → C[N-]C1=C(C)C[NH2+]C1F: 304 ± 3, 235 ± 3
CCC1O[SiH2]COC1=S → CC[C@H]1O[SiH2]C=[O+][C@@H]1[S-]: 288 ± 9, 235 ± 9
CC1=NCNN=C1Cl → CC1=N[CH-][NH+]=NC1Cl: 153 ± 2, 19 ± 2
O=C(O)C1=NCCO1 → [O-]/C(O)=C1/N=CC[OH+]1: 361 ± 2, 257 ± 2